Calculated reactions, lowest barriers found (gas phase, electronic energies; products apart; machine-learned potential, ±0.6 kcal/mol)

# CC1=C(Br)C(N)CC=N1
- CC1=NCCC(N)=C1Br: Ea = 39.2 kcal/mol, energy change -10.0 kcal/mol  ([1,5] hydrogen shift)
- C=C/N=C(C)\C(Br)=C\N: Ea = 42.2 kcal/mol, energy change +14.6 kcal/mol  (ring opening)
- CC1=NC=C[C@H](N)[C@H]1Br: Ea = 44.5 kcal/mol, energy change -0.7 kcal/mol  ([1,5] hydrogen shift)
- CC1=NC(N)CC=C1Br: Ea = 47.3 kcal/mol, energy change -2.6 kcal/mol  ([1,5] shift of a group)
- C[C@H]1N2C=C[C@H](N)[C@]12Br: Ea = 73.4 kcal/mol, energy change +21.7 kcal/mol
- CC(=C\Br)/N=C\CC=N: Ea = 87.9 kcal/mol, energy change +21.9 kcal/mol


# CC(O)OC(=O)F
- CC=O.O=C(O)F: Ea = 19.5 kcal/mol, energy change +14.5 kcal/mol  (loss of acetaldehyde)
- C=CO.O=C(O)F: Ea = 40.5 kcal/mol, energy change +23.7 kcal/mol